Loss of propene, calculated (gas phase, no zero-point energy; products apart, ions in contact; closed-shell steps only)

barrier, reaction energy in kcal/mol
- CC(C)N=C=C=NO → C=CC.N#C/C=N/O: 29.5 ± 0.6, -19.2 ± 0.6
- CC(C)OC(=S)CS → C=CC.O=C(S)CS: 43.2 ± 0.6, +18.4 ± 0.6
- CC#CN(CS)C(C)C → C=CC.CC=C=NCS: 56.5 ± 0.6, +11.9 ± 0.6
- C=CCC1COC1 → C1=COC1.C=CC: 59.1 ± 0.3, +26.9 ± 0.3
- CC(C)C(O)=C=C=CN → C=CC.N/C=C/C#CO: 60.3 ± 0.7, +27.5 ± 0.6
- CC(C)CC#[N+]C(C)(C)C → C=C=[NH+]C(C)(C)C.C=CC: 60.4 ± 0.7, +39.3 ± 0.7
- COC(C=O)C(C)C → C=CC.CO/C=C\O: 61.0 ± 0.3, +31.7 ± 0.3
- C=CC[Si](O)(CC)C(C)C → C=CC.CC[Si](=O)C(C)C: 67.4 ± 0.7, +41.7 ± 0.7
- CCCOC(O)SO → C=CC.OSC(O)O: 69.2 ± 0.6, +15.6 ± 0.6
- CC(C)SC(C)P → C=CC.CC(P)S: 72.2 ± 0.5, +24.8 ± 0.5